Easiest computed reactions found for O=C=CC[SiH3], by partner (electronic energies, gas phase; relative to separate molecules)

- hydroxyborane → BC(C[SiH3])C(=O)O (barrier 8.7 ± 0.5 kcal/mol, reaction energy -6.2 ± 0.5 kcal/mol)
- phenol → O=C1C=CC=CC1/C(O)=C/C[SiH3] (barrier 19.4 ± 0.9 kcal/mol, reaction energy -4.4 ± 0.8 kcal/mol)
- ethanol → CCO/C(O)=C/C[SiH3] (barrier 27.8 ± 0.6 kcal/mol, reaction energy -18.1 ± 0.6 kcal/mol)
- hydrogen fluoride → O=C(F)CC[SiH3] (barrier 29.6 ± 0.4 kcal/mol, reaction energy -32.7 ± 0.4 kcal/mol)
- phosphine → O/C(P)=C\C[SiH3] (barrier 35.5 ± 0.4 kcal/mol, reaction energy -19.2 ± 0.4 kcal/mol)